[1,4] shift of a group, calculated barrier (gas phase, no zero-point energy; closed-shell steps only; from a machine-learned potential, ±0.6 kcal/mol)

(barrier; kcal/mol)
- CON(C)/C(Cl)=C\Cl → CC(Cl)/C(Cl)=[N+](/C)[O-]: 56.4
- CO/C(C/C=C/N)=N/Cl → CC(C=[NH2+])C/C([O-])=N\Cl: 73.4
- CC(C)C(C)(N=C=C=O)NO → CC([O-])=C=N/C(=[NH+]\O)C(C)C: 51.4
- CCS/C=C(/C)SC → CC[S+](C)/C=C(/C)[S-]: 58.2